Calculated relative energies of isomers, kcal/mol (gas phase, electronic energies; best shapes found)

isomer,energy
CN(CO)C(N)=S,0
C/N=C(\N)SCO,11 ± 1
C[NH+](CO)C(=N)[S-],23 ± 1
CN1COC1([NH3+])[S-],50 ± 1

isomer,energy
CC1=CC1(N)CC(=O)Br,0
C=C1[C@H]2O[C@H](Br)C[C@@]12N,6 ± 1
C=C(Br)OC1C(C)=C1N,21 ± 1

isomer,energy
O=C=C=CC1=NCC1=O,0
O=C=C=C=C1NCC1=O,9 ± 1
O=C1C=C1C1=NCC1=O,11 ± 1
O=C1C#CC2=C(CN2)O1,38 ± 1

isomer,energy
CC1(C)CSCN1N,0
CSCC(C)(C)N=N,11 ± 1
C=[N+](N)C(C)(C)C[S-],39 ± 1
[CH2-][SH+]CC(C)(C)N=N,69 ± 1

isomer,energy
C[NH2+]/N=C(/N)[O-],0
COC(=N)NN,8 ± 1
CO/C(N)=N\N,12 ± 1

isomer,energy
O=C1CSCC(F)C1,0
O=C1CSC(CF)C1,3 ± 1
OC1=CC(F)CSC1,10 ± 1
OC1=CSCC(F)C1,10 ± 1
C=C(O)CC(F)C=S,31 ± 1

isomer,energy
C=CC1=C(C=N)CS1,0
C=C=C1SC/C1=C/N,17 ± 1
C#CC1=C(CN)CS1,25 ± 1

isomer,energy
CN1CC=NC1(C)C,0
CC1C=NCCN1C,4 ± 1
C=C1CNCCN1C,7 ± 1
CN1CCN2CC12C,24 ± 1
C=[N+]1CCN(C)[C-]1C,40 ± 1
C=C1CN1CCNC,46 ± 1
C=NCCN(C)[C]C,57 ± 1

isomer,energy
S=C1COPC1,0
SC1=COPC1,0
O=C/C(S)=C\P,18 ± 1
SC1C=[O+][P-]C1,30 ± 2
[SH+]=C1CO[P-]C1,41 ± 2

isomer,energy
C/C=C(Br)/C(C#N)=N/N,0
C/C=C(Br)\C(C#N)=N\N,1 ± 1
CC(N=N)/C(Br)=C/C#N,7 ± 1
CC1C(Br)=C(C#N)N1N,22 ± 1
CC(N=N)C(Br)=C=C=N,44 ± 1